Lowest calculated barriers found (electronic energies, gas phase; reactants and products apart; closed-shell steps only; from a machine-learned potential)

N#C/C=C\[SiH3].[CH2-][S+](C)C
* CSC.C[SiH2]/C=C\C#N, barrier 57 ± 3 kJ/mol, ΔE = -267 ± 3 kJ/mol
* C[S+](C)CC(C#N)[CH-][SiH3], barrier 73 ± 3 kJ/mol, ΔE = -25 ± 3 kJ/mol  (addition)

C=C(OC)C(C)(CC)[SiH](C)C
* CC[C@]1(C)[C@@H](OC)C[Si]1(C)C, barrier 314 ± 3 kJ/mol, ΔE = -11 ± 3 kJ/mol
* CCC(=O)C(C)(CC)[SiH](C)C, barrier 319 ± 3 kJ/mol, ΔE = -89 ± 3 kJ/mol  ([1,3] shift of a group)
* C#CC(C)(CC)[SiH](C)C.CO, barrier 354 ± 3 kJ/mol, ΔE = 140 ± 3 kJ/mol  (loss of methanol)
* C=CC(C)(CC)[SiH](C)C.C=O, barrier 442 ± 3 kJ/mol, ΔE = 71 ± 3 kJ/mol  (loss of formaldehyde)

CC=C=CC(CCC)CCN
* C=CC(C=C=CC)CCC.N, barrier 301 ± 3 kJ/mol, ΔE = 57 ± 3 kJ/mol  (loss of ammonia)
* C=N.CC=C=CC(C)CCC, barrier 368 ± 9 kJ/mol, ΔE = 87 ± 3 kJ/mol
* C=C.CC=C=CC(C)CCN, barrier 398 ± 9 kJ/mol, ΔE = 103 ± 3 kJ/mol  (loss of ethylene)

NCCC1NNCN1O
* NCCC1N=CNN1.O, barrier 240 ± 3 kJ/mol, ΔE = -131 ± 3 kJ/mol  (loss of water)
* NCCC1=NCNN1.O, barrier 241 ± 3 kJ/mol, ΔE = -147 ± 3 kJ/mol  (loss of water)
* NC[C@H]1[C@H]2NNCN12.O, barrier 267 ± 9 kJ/mol, ΔE = -6 ± 3 kJ/mol  (loss of water)
* NCC[C@H]1NN[C@@H](O)N1, barrier 359 ± 3 kJ/mol, ΔE = -152 ± 3 kJ/mol
* C=[NH+]NC(CCN)N[O-], barrier 409 ± 3 kJ/mol, ΔE = 217 ± 3 kJ/mol

FC1=NC(F)CN=C1
* C=N/C=C(F)\N=C\F, barrier 182 ± 2 kJ/mol, ΔE = 88 ± 2 kJ/mol  (ring opening)
* F.Fc1cnccn1, barrier 206 ± 2 kJ/mol, ΔE = -54 ± 2 kJ/mol  (loss of hydrogen fluoride)
* FC1=CN=CC(F)N1, barrier 222 ± 2 kJ/mol, ΔE = 2 ± 2 kJ/mol  ([1,5] hydrogen shift)
* FC1=CNCC(F)=N1, barrier 224 ± 2 kJ/mol, ΔE = 14 ± 2 kJ/mol  ([1,5] hydrogen shift)
* FC1(F)C=NCC=N1, barrier 239 ± 3 kJ/mol, ΔE = -7 ± 2 kJ/mol  ([1,3] shift of a group)
* FC1=CN(F)CC=N1, barrier 293 ± 2 kJ/mol, ΔE = 217 ± 2 kJ/mol  ([1,5] shift of a group)

OB1CCCC1=S
* SC12CCCB1O2, barrier 216 ± 2 kJ/mol, ΔE = 209 ± 2 kJ/mol
* OB1CCC=C1S, barrier 255 ± 2 kJ/mol, ΔE = -16 ± 2 kJ/mol  ([1,3] hydrogen shift)
* C=CCC(=S)BO, barrier 257 ± 2 kJ/mol, ΔE = 104 ± 2 kJ/mol
* CCCC(=S)B=O, barrier 270 ± 2 kJ/mol, ΔE = 35 ± 2 kJ/mol
* C=CCB(O)C=S, barrier 272 ± 2 kJ/mol, ΔE = 80 ± 2 kJ/mol

CC(=N)SN.CC(Br)/C=C\F
* C/C(Br)=C\[C@H](F)[C@@](C)(N)SN, barrier 182 ± 4 kJ/mol, ΔE = -57 ± 3 kJ/mol  (addition)
* C[C@H](Br)[C@H]1N[C@@](C)(SN)[C@H]1F, barrier 299 ± 3 kJ/mol, ΔE = -33 ± 3 kJ/mol  ([2+2] cycloaddition)

FCC1=COC1.S=C(Br)C1=CNO1
* F/C=C1\CO[C@H]1S[C@@H](Br)C1=CNO1, barrier 112 ± 4 kJ/mol, ΔE = -63 ± 4 kJ/mol  (addition)
* F/C=C1\CO[C@H]1[C@]1(C(=S)Br)CNO1, barrier 122 ± 4 kJ/mol, ΔE = -99 ± 4 kJ/mol  (addition)

COC1=CC(O)CS1
* COc1cccs1.O, barrier 233 ± 2 kJ/mol, ΔE = -7 ± 2 kJ/mol  (loss of water)
* C=C(OC)SCC=O, barrier 250 ± 2 kJ/mol, ΔE = 50 ± 2 kJ/mol
* COC(=S)[C@H]1C[C@H]1O, barrier 260 ± 9 kJ/mol, ΔE = 41 ± 2 kJ/mol  ([1,3] shift of a group)
* COC(=S)/C=C(\C)O, barrier 274 ± 2 kJ/mol, ΔE = -18 ± 2 kJ/mol
* CO/C(=C/C=O)SC, barrier 376 ± 2 kJ/mol, ΔE = 40 ± 2 kJ/mol

CC#C/C=N/C#N
* C=C=C=CNC#N, barrier 264 ± 2 kJ/mol, ΔE = 55 ± 2 kJ/mol  ([1,5] hydrogen shift)
* CC1=CC/1=N/C#N, barrier 363 ± 2 kJ/mol, ΔE = 38 ± 2 kJ/mol

FC1=NCN=C2CCC12
* C=N/C(F)=C/CCC#N, barrier 169 ± 3 kJ/mol, ΔE = -8 ± 3 kJ/mol
* C=C1N=CN=C(F)C1C, barrier 264 ± 9 kJ/mol, ΔE = -50 ± 3 kJ/mol
* FC1=N[CH-][NH+]=C2CCC12, barrier 278 ± 3 kJ/mol, ΔE = 123 ± 3 kJ/mol  ([1,2] hydrogen shift)
* C=NC1=CCC1.N#CF, barrier 296 ± 3 kJ/mol, ΔE = 227 ± 3 kJ/mol  (retro-[4+2] cycloaddition)
* FC1C2=C(CC2)N2CN12, barrier 330 ± 3 kJ/mol, ΔE = 260 ± 3 kJ/mol
* C1=NCN=C2CCC=12.F, barrier 342 ± 3 kJ/mol, ΔE = 258 ± 3 kJ/mol  (loss of hydrogen fluoride)

C/N=C(/O)Cl.O=C1NC1S
* CN=C=O.Cl.O=C1NC1S, barrier 35 ± 3 kJ/mol, ΔE = -11 ± 3 kJ/mol  (loss of hydrogen chloride)